Calculated reaction path (electronic energies, gas phase; machine-learned potential, ±0.7 kcal/mol)

CC1=C(ON)COC(N)C1 → C/C(CC=N)=C(/CO)ON

Start (Å)
C -0.291 0.209 2.416
C -0.239 0.087 0.926
C 0.793 -0.431 0.260
O 1.871 -0.943 0.956
N 3.090 -0.641 0.247
C 0.799 -0.621 -1.232
O -0.513 -0.580 -1.759
C -1.203 0.595 -1.333
N -2.428 0.740 -2.050
C -1.457 0.520 0.158
H -0.526 1.235 2.705
H 0.650 -0.081 2.875
H -1.082 -0.425 2.823
H 3.633 -1.489 0.364
H 3.540 0.060 0.830
H 1.428 0.129 -1.718
H 1.208 -1.602 -1.468
H -0.565 1.460 -1.556
H -3.023 -0.059 -1.874
H -2.248 0.768 -3.045
H -1.790 1.499 0.510
H -2.282 -0.178 0.345

Saddle point (Å), 65.4 kcal/mol above the start
C -0.222 0.131 2.390
C -0.295 0.058 0.894
C 0.722 -0.416 0.156
O 1.832 -0.911 0.812
N 3.021 -0.585 0.065
C 0.720 -0.605 -1.344
O -0.642 -0.594 -1.717
C -1.427 0.895 -1.147
N -2.298 0.908 -2.172
C -1.603 0.530 0.289
H -0.406 1.153 2.728
H 0.743 -0.195 2.766
H -0.995 -0.496 2.838
H 3.578 -1.428 0.153
H 3.482 0.115 0.639
H 1.285 0.177 -1.855
H 1.177 -1.566 -1.584
H -0.573 1.560 -1.296
H -3.126 0.369 -1.932
H -1.294 -0.034 -2.537
H -1.933 1.418 0.836
H -2.384 -0.227 0.395

Product (Å), +19.9 kcal/mol from the start
C -0.133 0.281 2.327
C -0.297 0.075 0.850
C 0.629 -0.549 0.110
O 1.748 -1.045 0.760
N 2.923 -0.626 0.032
C 0.561 -0.881 -1.362
O -0.700 -1.411 -1.746
C -1.417 1.419 -0.978
N -2.115 1.371 -2.042
C -1.593 0.584 0.260
H -0.219 1.341 2.573
H 0.821 -0.091 2.684
H -0.928 -0.235 2.869
H 3.531 -1.436 0.101
H 3.335 0.083 0.634
H 0.813 -0.009 -1.968
H 1.322 -1.635 -1.556
H -0.601 2.143 -0.951
H -2.849 0.665 -1.941
H -1.111 -0.778 -2.336
H -2.067 1.223 1.010
H -2.284 -0.234 0.048

Bond lengths, start to saddle to product (Å; atoms in order): O7–C8 1.43, 1.78, 3.02; N9–H20 1.01, 1.42, 2.39; O7–H20 2.55, 1.19, 0.96